Computed reactant, transition state and product (electronic energies, gas phase; from a machine-learned potential, ±2 kJ/mol)

CC[C@]12CS[C@H](C1)C2=O → C=C(CC)CSC=C=O

Reactant (Å):
C 0.62 2.08 -0.82
C -0.44 0.99 -0.98
C -0.29 -0.13 0.02
C -0.49 0.21 1.49
S -0.33 -1.44 2.31
C -0.00 -2.13 0.66
C 0.94 -1.09 0.01
C -1.10 -1.44 -0.15
O -2.06 -1.76 -0.78
H 1.62 1.66 -0.92
H 0.50 2.85 -1.58
H 0.55 2.56 0.16
H -0.39 0.57 -1.99
H -1.44 1.42 -0.88
H -1.48 0.62 1.68
H 0.27 0.89 1.87
H 0.16 -3.20 0.66
H 1.23 -1.37 -1.00
H 1.80 -0.79 0.61

Transition state (Å), 163 kJ/mol above it:
C 0.31 2.23 -0.91
C -0.52 0.95 -0.88
C 0.01 -0.05 0.10
C -0.21 0.20 1.57
S -0.16 -1.41 2.43
C -0.51 -2.29 0.99
C 1.14 -0.86 -0.21
C -0.56 -1.62 -0.24
O -1.01 -1.90 -1.35
H 1.34 2.01 -1.20
H -0.10 2.93 -1.64
H 0.32 2.72 0.06
H -0.55 0.47 -1.86
H -1.56 1.17 -0.62
H -1.18 0.66 1.75
H 0.57 0.83 1.99
H -0.87 -3.31 1.09
H 1.43 -0.97 -1.25
H 1.78 -1.26 0.56

Product (Å), at 56 kJ/mol:
C 0.17 2.70 -0.18
C -0.22 1.40 -0.87
C 0.38 0.18 -0.21
C -0.06 -0.03 1.22
S 0.15 -1.69 1.90
C -1.06 -2.59 1.00
C 1.23 -0.62 -0.85
C -0.67 -3.23 -0.08
O -0.30 -3.79 -1.02
H 1.25 2.83 -0.17
H -0.27 3.56 -0.70
H -0.19 2.73 0.85
H 0.10 1.43 -1.92
H -1.31 1.30 -0.87
H -1.11 0.25 1.33
H 0.52 0.61 1.89
H -2.10 -2.65 1.31
H 1.52 -0.41 -1.87
H 1.66 -1.49 -0.37

Changing bonds at start, saddle and product (Å; atoms numbered as listed): C3–C8 1.54, 1.70, 3.57; C6–C7 1.55, 2.50, 3.55


C=C(C)C(C)(O)C(O)=C=CC → CC(C)=C(C)O.CC=C=C=O

Reactant (Å):
C -1.03 -1.65 -2.30
C -0.63 -0.55 -1.65
C 0.22 0.50 -2.30
C -0.95 -0.31 -0.18
C -2.10 -1.15 0.35
O -1.27 1.06 -0.04
C 0.32 -0.66 0.61
O 0.83 -1.91 0.41
C 0.83 0.17 1.48
C 1.26 1.06 2.35
C 2.27 2.13 2.03
H -0.75 -1.81 -3.33
H -1.67 -2.39 -1.84
H 1.10 0.71 -1.70
H 0.54 0.17 -3.29
H -0.34 1.43 -2.40
H -2.99 -0.98 -0.26
H -1.87 -2.22 0.35
H -2.31 -0.85 1.37
H -0.91 1.35 0.81
H 0.55 -2.19 -0.48
H 0.89 1.02 3.37
H 3.16 2.00 2.65
H 1.86 3.11 2.25
H 2.56 2.09 0.99

Transition state (Å), 159 kJ/mol above it:
C -0.68 -1.78 -1.96
C -0.70 -0.44 -1.50
C -0.10 0.67 -2.30
C -1.05 -0.22 -0.12
C -2.16 -1.05 0.50
O -1.20 1.14 0.18
C 0.38 -0.85 0.51
O 0.59 -2.08 0.31
C 1.07 0.10 1.15
C 1.40 0.96 2.09
C 2.48 1.99 1.96
H -0.30 -1.94 -2.96
H -1.57 -2.37 -1.73
H 0.46 1.35 -1.67
H 0.51 0.28 -3.10
H -0.92 1.25 -2.74
H -3.11 -0.79 0.03
H -1.97 -2.11 0.40
H -2.22 -0.81 1.56
H -0.57 1.36 0.88
H 0.06 -2.19 -1.09
H 0.89 0.92 3.05
H 3.26 1.81 2.70
H 2.09 2.99 2.13
H 2.93 1.95 0.97

Product (Å), at 38 kJ/mol:
C -0.80 -1.51 -1.91
C -0.74 -0.19 -1.20
C 0.12 0.85 -1.85
C -1.37 0.06 -0.04
C -2.23 -0.87 0.75
O -1.18 1.29 0.56
C 1.20 -1.74 0.98
O 0.86 -2.84 0.79
C 1.71 -0.54 0.97
C 1.65 0.63 1.61
C 2.34 1.87 1.16
H -1.19 -1.37 -2.93
H -1.41 -2.25 -1.41
H 0.03 1.81 -1.37
H 1.17 0.53 -1.81
H -0.14 0.95 -2.91
H -3.20 -0.41 0.95
H -2.40 -1.82 0.25
H -1.76 -1.08 1.71
H -1.83 1.38 1.27
H 0.21 -1.92 -2.01
H 1.05 0.72 2.51
H 2.95 2.28 1.97
H 1.58 2.62 0.92
H 2.95 1.69 0.29

Bond lengths, start to saddle to product (Å; atoms in order): C4–C7 1.53, 1.68, 3.30; O8–H21 0.97, 1.51, 3.02; C1–H21 2.48, 1.21, 1.09